Calculated relative energies of isomers, kcal/mol (gas phase, no zero-point energy; best shapes found; from a machine-learned potential, ±0.4 kcal/mol)

isomer,energy
CS[C@]1(C)C[C@@H](C)S[C@H]1O,0.0
CS[C@H](C)C[C@@H](C)SC=O,4.8
CS[C@@](C)(C=O)C[C@@H](C)S,9.1

isomer,energy
O=C=NPC=O,0.0
C1=NP2OC2O1,6.3
N#COPC=O,28.5
[C]1NP2OC2O1,35.3
N#COC1OP1,43.3
N#CO/C=[PH+]\[O-],47.0
N#CO/C=[PH+]/[O-],48.1